Loss of hydrogen chloride, calculated (gas phase, no zero-point energy; products apart; closed-shell steps only)

barrier, reaction energy in eV
C[C@@H](CSN)C[C@H](C)Cl>>C/C=C\C(C)CSN.Cl  2.47 ± 0.03  +0.98 ± 0.03
C=NC1(Cl)CCCO1>>C1=NC12CCCO2.Cl  2.44 ± 0.02  +1.54 ± 0.03
ClCC1CN1>>C1[C@@H]2N[C@H]12.Cl  2.94 ± 0.02  +1.85 ± 0.02
CSC(C)(Cl)NSNN>>CS/C(C)=N/SNN.Cl  1.10 ± 0.03  +0.36 ± 0.03
CCC(Cl)/C(C)=C/SC>>C/C=C/C(C)=C/SC.Cl  1.90 ± 0.03  +0.65 ± 0.03
C=C(CCl)N(C)CCO>>C=C(C)N(C)CC=O.Cl  2.38 ± 0.09  +0.26 ± 0.03
CC#CC#CCCCl>>C=CC#CC#CC.Cl  2.69 ± 0.02  +0.72 ± 0.02
C=CS[C@@H](S)[C@](C)(N)Cl>>C=CSC(S)C(C)=N.Cl  1.15 ± 0.03  +0.73 ± 0.03
C=C(CCl)C(Cl)(CC)CF>>C=C(CCl)/C(=C/C)CF.Cl  2.32 ± 0.03  +0.65 ± 0.03
CC(=S)C1=CCC1(C)Cl>>C=C1CC=C1C(C)=S.Cl  2.25 ± 0.03  +0.91 ± 0.03
CC1(Cl)CC/C1=C\F>>C=C1CC/C1=C\F.Cl  2.09 ± 0.02  +0.89 ± 0.02
CC1(Cl)C=C[SiH2]C1>>CC1=C[SiH2]C=C1.Cl  1.87 ± 0.02  +0.74 ± 0.02
COC1OC=C(CCl)N1S>>C=C1COC(OC)=[N+]1[S-].Cl  3.00 ± 0.03  +0.56 ± 0.03
C#CC(C)(N)CCl>>C#CC(=N)CC.Cl  2.69 ± 0.02  +0.50 ± 0.02